Calculated relative energies of isomers, kcal/mol (gas phase, electronic energies; best shapes found; from a machine-learned potential, ±0.7 kcal/mol)

isomer,energy
BC#CSC#CCCC=O,0
BC#CSC#CC(C)C=O,1
BC#CSC1=C=CCCO1,21
BC(=C=S)C1C#COCC1,33

isomer,energy
N#CC1C=C(N)C(=O)O[SiH2]1,0
N#CC1CC(=N)C(=O)O[SiH2]1,3
CC(C#N)[SiH2]OC(=O)C#N,9
N=C=C1CC(=N)C(=O)O[SiH2]1,22
N#C[C@H]1C[C@@]2(NC2=O)O[SiH2]1,38

isomer,energy
[SiH3]CC1C=CCCN1,0
C=CCC/N=C/C[SiH3],13
C=CCC(C[SiH3])N=C,17

isomer,energy
COC(=N)C(C)CO,0
CO/C(N)=C(/C)CO,15
CO[C@]1(N)OC[C@H]1C,15
CO/C(N)=C(\C)CO,16